Computed reactions, easiest found (gas phase, electronic energies; products apart; closed-shell steps only; ±0.02 eV)

reaction, barrier, reaction energy (eV)
CC(C)(C)[C@H]1C[C@@H]1c1ccco1>>CC(C)(C)/C=C/C=C1\CC=CO1  3.25  +0.28
CC(C)(C)[C@H]1C[C@@H]1c1ccco1>>C=C(C)C.c1coc(C2CC2)c1  4.87  +1.05